Calculated reactions, lowest barriers found (electronic energies, gas phase; products in contact; machine-learned potential, ±3 kJ/mol)

CC(C)/C(Cc1ccco1)=N/[OH2+]
  CC(C)[N+]#CCc1ccco1.O   Ea = 43 kJ/mol, energy change -185 kJ/mol  (loss of water)

* * *

[CH2+][C@@H]1C[C@@]1(C)S(C)(=O)=O
  CC12CC(C1)[O+]=S2(C)=O   Ea = 26 kJ/mol, energy change -93 kJ/mol
  [CH2+]/C=C(\C)CS(C)(=O)=O   Ea = 88 kJ/mol, energy change -75 kJ/mol